Partners for O/C=C\c1ccncc1: lowest computed barriers found (gas phase, no zero-point energy; relative to separate molecules; ±0.9 kcal/mol)

phosphaethene: O[C@@H]1C=C2C=CN=C[C@H]2PC1, barrier 19.4 kcal/mol, ΔE -15.5 kcal/mol
hydrogen cyanide: N=CC(C=O)c1ccncc1, barrier 24.9 kcal/mol, ΔE -11.7 kcal/mol
furan: O[C@@H]1[C@H](c2ccncc2)[C@H]2C=C[C@@H]1O2, barrier 28.4 kcal/mol, ΔE -8.4 kcal/mol
nitrone: CN1C[C@@H](c2ccncc2)[C@@H](O)O1, barrier 11.5 kcal/mol, ΔE -31.8 kcal/mol
2-methoxybutadiene: C=C[C@@](C)(OC)[C@H](C=O)c1ccncc1, barrier 19.1 kcal/mol, ΔE -20.3 kcal/mol